Calculated reactions (gas phase, no zero-point energy; products apart; closed-shell steps only)

reactant: C/C=C(C)\[CH:1]=C1\[CH2:2][O:3]1
product: C/C=C(/C)[CH:1]1C(=[O:3])[CH2:2]1
bonds: broken C2–O3; formed C1–C2
barrier: 129 ± 9 kJ/mol
reaction energy: -31 ± 1 kJ/mol

reactant: CC(=C/[CH3:1])/C=[C:2]1/CO1
product: C/C(C=[CH2:1])=C/[CH:2]1CO1
bonds: broken C1–H3; formed C2–H3
barrier: 161 ± 2 kJ/mol
reaction energy: -18 ± 1 kJ/mol

reactant: CC(/C=[C:2]1/CO1)=[CH:1]/C
product: CC1=C[C@:2]2(CO2)[C@@H:1]1C
bonds: formed C1–C2
barrier: 215 ± 1 kJ/mol
reaction energy: 1 ± 1 kJ/mol

reactant: CC(/C=C1\O[CH2:2]1)=[CH:1]/C
product: C/C(=C\C1=[CH:2]O1)[CH2:1]C
bonds: broken C2–H3; formed C1–H3
barrier: 436 ± 1 kJ/mol
reaction energy: 155 ± 1 kJ/mol

reactant: CCSC(C)[CH:1]([NH2:2])[NH2:3]
product: CCSC(C)[CH:1]=[NH:3].[NH3:2]
bonds: broken C1–N2, N3–H4; formed N2–H4
barrier: 235 ± 2 kJ/mol
reaction energy: 55 ± 2 kJ/mol

reactant: CCS[CH:1](C)[CH:2](N)[NH2:3]
product: CCS/[C:1](C)=[CH:2]/N.[NH3:3]
bonds: broken C1–H4, C2–N3; formed N3–H4
barrier: 300 ± 2 kJ/mol
reaction energy: 54 ± 2 kJ/mol

reactant: CC[S:1][CH:2](C)[CH:3](N)N
product: CC[SH:1].C[CH:2]=[C:3](N)N
bonds: broken S1–C2, C3–H4; formed S1–H4
barrier: 304 ± 3 kJ/mol
reaction energy: 68 ± 2 kJ/mol

reactant: CC[S:1][CH:2](C)[CH:3](N)[NH2:4]
product: CC[S:1][C@H:3](N)[C@@H:2](C)[NH2:4]
bonds: broken S1–C2, C3–N4; formed S1–C3, C2–N4
barrier: 334 ± 2 kJ/mol
reaction energy: 8 ± 2 kJ/mol

reactant: CC([SH:1])[N:2](C)P
product: CC([S-:1])[NH+:2](C)P
bonds: broken S1–H3; formed N2–H3
barrier: 141 ± 2 kJ/mol
reaction energy: 89 ± 2 kJ/mol

reactant: C[CH:1]([SH:2])[N:3](C)[PH2:4]
product: C/[CH:1]=[N:3]/C.[SH:2][PH2:4]
bonds: broken C1–S2, N3–P4; formed S2–P4
barrier: 338 ± 9 kJ/mol
reaction energy: 34 ± 2 kJ/mol

reactant: CN(P)[CH:2]([CH3:1])[SH:3]
product: CN(P)[CH:2]=[S:3].[CH4:1]
bonds: broken C1–C2, S3–H4; formed C1–H4
barrier: 355 ± 2 kJ/mol
reaction energy: 9 ± 2 kJ/mol

reactant: CO[C@H:1]1C(=O)C[S:2][C@@H]1C
product: CO[C:1]1=C([O-])C[SH+:2]C1C
bonds: broken C1–H3; formed S2–H3
barrier: 263 ± 3 kJ/mol
reaction energy: 253 ± 3 kJ/mol

reactant: CO[C@H:1]1C(=[O:2])CS[C@@H:3]1[CH3:4]
product: CO/[CH:1]=C(\CS[CH:3]=[CH2:4])[OH:2]
bonds: broken C1–C3, C4–H5; formed O2–H5
barrier: 290 ± 3 kJ/mol
reaction energy: 129 ± 3 kJ/mol

reactant: CO[C@H]1C(=O)C[S:1][C@@H:2]1[CH3:3]
product: COC(C(=O)C[SH:1])[CH:2]=[CH2:3]
bonds: broken S1–C2, C3–H4; formed S1–H4
barrier: 295 ± 9 kJ/mol
reaction energy: 89 ± 3 kJ/mol

reactant: CO[C@H]1C(=[O:1])[CH2:2]S[C@@H]1C
product: CO[C@H]1C([OH:1])=[CH:2]S[C@@H]1C
bonds: broken C2–H3; formed O1–H3
barrier: 313 ± 3 kJ/mol
reaction energy: 39 ± 3 kJ/mol

reactant: CO[C@H]1C(=O)C[S:1][C@@H:2]1[CH3:3]
product: COC1C(=O)C[S:1][CH2:3][CH2:2]1
bonds: broken S1–C2, C3–H4; formed S1–C3, C2–H4
barrier: 399 ± 3 kJ/mol
reaction energy: 0 ± 3 kJ/mol

reactant: CC[C:1]1=C=[N:2][NH:3][CH:4]1C
product: CC[CH:1](C#[N:2])[C:4](C)=[NH:3]
bonds: broken N2–N3, C4–H5; formed C1–H5
barrier: 54 ± 2 kJ/mol
reaction energy: -358 ± 2 kJ/mol

reactant: CC[C:1]1=C=[N:2][NH:3]C1C
product: CC[C@:1]1(C#[N:2])[C@@H](C)[NH:3]1
bonds: broken N2–N3; formed C1–N3
barrier: 75 ± 9 kJ/mol
reaction energy: -291 ± 2 kJ/mol

reactant: CC[C:1]1=C=NN[CH:2]1C
product: CC[C:1]#C[N-]/[NH+]=[CH:2]\C
bonds: broken C1–C2
barrier: 121 ± 2 kJ/mol
reaction energy: -36 ± 2 kJ/mol

reactant: C[C:3](C#CCl)([O:2]C#[CH:1])[OH:4]
product: C(=[CH2:1])=[O:2].C[C:3](C#CCl)=[O:4]
bonds: broken O2–C3, O4–H5; formed C1–H5
barrier: 76 ± 3 kJ/mol
reaction energy: -103 ± 3 kJ/mol

reactant: C[C:3](O)(C#[C:4]Cl)[O:2]C#[CH:1]
product: C[C:3](O)=C=[C:4](Cl)[CH:1]=C=[O:2]
bonds: broken O2–C3; formed C1–C4
barrier: 83 ± 3 kJ/mol
reaction energy: -201 ± 3 kJ/mol

reactant: O[C:3](C#CCl)([O:2]C#[CH:1])[CH3:4]
product: C(=[CH2:1])=[O:2].O[C:3](C#CCl)=[CH2:4]
bonds: broken O2–C3, C4–H5; formed C1–H5
barrier: 130 ± 3 kJ/mol
reaction energy: -62 ± 3 kJ/mol

reactant: CC(/[NH+]=[CH:3]\[CH2:1][OH:2])=[O:4]
product: CC1=[NH+][CH:3]([OH:2])[CH2:1][O:4]1
bonds: broken C1–O2; formed C1–O4, O2–C3
barrier: 130 ± 2 kJ/mol
reaction energy: -97 ± 2 kJ/mol

reactant: CN[C:1](C(=O)O)([CH3:2])[S:3]C
product: CN[C:1](C(=O)O)=[CH2:2].C[SH:3]
bonds: broken C1–S3, C2–H4; formed S3–H4
barrier: 224 ± 3 kJ/mol
reaction energy: 69 ± 3 kJ/mol

reactant: CN[C:1](C)(C(O)=[O:4])[S:2][CH3:3]
product: CN[C:1](C)=C(O)[OH:4].[S:2]=[CH2:3]
bonds: broken C1–S2, C3–H5; formed O4–H5
barrier: 229 ± 3 kJ/mol
reaction energy: 203 ± 3 kJ/mol

reactant: CS[C:3](C)(C(O)=[O:4])[NH:2][CH3:1]
product: CS[C:3](C)=C(O)[OH:4].[CH2:1]=[NH:2]
bonds: broken C1–H5, N2–C3; formed O4–H5
barrier: 282 ± 3 kJ/mol
reaction energy: 154 ± 3 kJ/mol